Lowest calculated barriers found (gas phase, no zero-point energy; products apart; closed-shell steps only)

**COC[C@@H]1CC[C@@H](CO)CC1**

| product | reaction energy (kcal/mol) | barrier (kcal/mol) | kind |
|---|---|---|---|
| CO.COCC1CC=CCC1 | 25.7 ± 0.4 | 94.8 ± 2.1 | loss of methanol |